Calculated start, saddle point and product (electronic energies, gas phase; machine-learned potential, ±0.03 eV)

OCC#CC(F)OCO → O=CO.OCC=C=CF (loss of formic acid)

16
reactant, positions in Å
O -0.52 0.58 2.56
C -0.08 1.72 1.84
C -0.09 1.44 0.40
C -0.11 0.98 -0.71
C -0.17 0.21 -1.95
F 1.02 0.38 -2.64
O -0.38 -1.14 -1.72
C 0.42 -1.72 -0.71
O -0.22 -1.72 0.54
H -0.32 -0.20 2.03
H 0.93 2.01 2.14
H -0.75 2.55 2.08
H -0.97 0.54 -2.61
H 0.62 -2.73 -1.05
H 1.35 -1.17 -0.58
H -0.99 -2.29 0.48

16
transition state, 2.15 eV above the reactant
O -0.29 0.59 2.57
C 0.47 1.34 1.64
C 0.19 0.90 0.24
C -0.35 1.21 -0.86
C -0.62 0.44 -1.99
F 0.06 0.71 -3.11
O -0.03 -1.18 -1.68
C 0.37 -1.52 -0.50
O -0.50 -2.20 0.33
H -0.15 -0.35 2.40
H 1.54 1.26 1.84
H 0.16 2.37 1.75
H -1.65 0.18 -2.22
H 1.38 -1.92 -0.41
H 0.57 -0.33 0.11
H -1.39 -2.07 -0.02

16
product, -0.47 eV relative to the reactant
O -0.38 0.24 2.02
C 0.04 1.35 1.21
C 1.04 0.90 0.19
C 0.78 0.91 -1.09
C 0.42 0.83 -2.34
F 0.66 1.83 -3.21
O -1.31 -1.56 -1.07
C -1.00 -2.44 -0.31
O -0.61 -2.29 0.95
H 0.19 0.18 2.79
H 0.46 2.13 1.86
H -0.85 1.73 0.73
H -0.09 -0.02 -2.77
H -0.98 -3.50 -0.59
H 1.99 0.51 0.55
H -0.61 -1.34 1.19

Changing bonds at start, saddle and product (Å; atoms numbered as listed): C5–O7 1.39, 1.76, 3.22; C8–H15 1.09, 1.36, 4.29; C3–H15 3.14, 1.29, 1.09


CS[C@H](O)[C@]1(F)[C@@H]2ON21 → CSC(O)/C(F)=N/C=O

15
reactant, positions in Å
C -0.92 1.64 -1.84
S -1.33 0.71 -0.35
C 0.20 -0.26 -0.25
O 0.37 -1.16 -1.31
C 0.19 -0.99 1.07
F -0.70 -2.00 1.10
C 0.59 -0.46 2.36
O 1.80 0.06 1.98
N 1.47 -1.42 1.74
H -1.79 2.24 -2.08
H -0.07 2.29 -1.67
H -0.72 0.96 -2.66
H 1.05 0.41 -0.27
H -0.40 -1.74 -1.33
H 0.19 -0.46 3.36

15
transition state, 0.79 eV above the reactant
C -0.88 1.62 -1.84
S -1.30 0.67 -0.37
C 0.20 -0.34 -0.31
O 0.29 -1.28 -1.35
C 0.28 -1.00 1.04
F -0.79 -1.81 1.31
C 0.73 -0.39 2.38
O 1.70 0.45 2.30
N 1.47 -1.46 1.61
H -1.75 2.23 -2.09
H -0.03 2.27 -1.65
H -0.66 0.95 -2.67
H 1.07 0.31 -0.39
H -0.53 -1.78 -1.36
H 0.12 -0.60 3.25

15
product, -3.50 eV relative to the reactant
C -0.85 1.27 -2.47
S -1.19 0.96 -0.72
C 0.10 -0.28 -0.45
O -0.14 -1.49 -1.11
C 0.23 -0.49 1.03
F -0.83 -1.15 1.54
C 1.23 -0.36 3.13
O 0.75 0.38 3.94
N 1.19 -0.13 1.74
H -1.68 1.86 -2.85
H 0.08 1.83 -2.59
H -0.80 0.33 -3.01
H 1.05 0.10 -0.81
H -1.04 -1.76 -0.90
H 1.82 -1.25 3.39

Changing bonds at start, saddle and product (Å; atoms numbered as listed): C5–C7 1.46, 1.54, 2.32; O8–N9 1.54, 2.04, 2.30